Lowest calculated barriers found (gas phase, no zero-point energy; products in contact; closed-shell steps only; from a machine-learned potential)

{
 "reactant": "N#C[CH-]Cl",
 "reactions_ev": [
  {
   "product": "C#C[N-]Cl",
   "barrier": 2.27,
   "reaction_energy": 1.86,
   "error": 0.09,
   "type": "[1,3] shift of a group"
  },
  {
   "product": "ClC1[C-]=N1",
   "barrier": 2.45,
   "reaction_energy": 1.45,
   "error": 0.01,
   "type": "ring closure (ring of 3)"
  },
  {
   "product": "C1=CN=1.[Cl-]",
   "barrier": 3.62,
   "reaction_energy": 1.48,
   "error": 0.09,
   "type": "loss of chloride"
  },
  {
   "product": "[NH-]C#CCl",
   "barrier": 3.95,
   "reaction_energy": 1.3,
   "error": 0.03
  }
 ]
}
{
 "reactant": "N#C[CH-]c1ccc(N)cc1",
 "reactions_ev": [
  {
   "product": "N#CCc1[c-]cc(N)cc1",
   "barrier": 2.66,
   "reaction_energy": 1.37,
   "error": 0.03,
   "type": "[1,3] hydrogen shift"
  },
  {
   "product": "Nc1ccc(C2[C-]=N2)cc1",
   "barrier": 2.84,
   "reaction_energy": 2.0,
   "error": 0.03,
   "type": "ring closure (ring of 3)"
  },
  {
   "product": "N#CC1[C-]2C=CC1(N)C=C2",
   "barrier": 4.25,
   "reaction_energy": 3.51,
   "error": 0.04,
   "type": "ring closure (ring of 5)"
  },
  {
   "product": "N#C[C@H]1[CH-][C@@]12C=CC(N)=C2",
   "barrier": 5.23,
   "reaction_energy": 2.92,
   "error": 0.09
  },
  {
   "product": "[CH-]=C1C=CC(N)=CC1C#N",
   "barrier": 5.88,
   "reaction_energy": 2.68,
   "error": 0.03,
   "type": "[1,3] shift of a group"
  }
 ]
}
{
 "reactant": "COc1ccc([CH-]C#N)cc1",
 "reactions_ev": [
  {
   "product": "COc1c[c-]c(CC#N)cc1",
   "barrier": 2.66,
   "reaction_energy": 1.38,
   "error": 0.03,
   "type": "[1,3] hydrogen shift"
  },
  {
   "product": "COc1ccc(C2[C-]=N2)cc1",
   "barrier": 2.85,
   "reaction_energy": 2.01,
   "error": 0.03,
   "type": "ring closure (ring of 3)"
  },
  {
   "product": "COC12C=C[C-](C=C1)C2C#N",
   "barrier": 4.23,
   "reaction_energy": 3.54,
   "error": 0.04,
   "type": "ring closure (ring of 5)"
  }
 ]
}
{
 "reactant": "CO[CH-]C#N",
 "reactions_ev": [
  {
   "product": "[CH2-]OCC#N",
   "barrier": 1.77,
   "reaction_energy": 1.03,
   "error": 0.02,
   "type": "[1,3] hydrogen shift"
  },
  {
   "product": "C#C[NH-].C=O",
   "barrier": 2.35,
   "reaction_energy": 0.74,
   "error": 0.02,
   "type": "loss of formaldehyde"
  },
  {
   "product": "CC([O-])C#N",
   "barrier": 2.63,
   "reaction_energy": -1.33,
   "error": 0.02,
   "type": "[1,2] shift of a group"
  },
  {
   "product": "C=O.[CH2-]C#N",
   "barrier": 3.04,
   "reaction_energy": -0.48,
   "error": 0.09,
   "type": "loss of formaldehyde"
  }
 ]
}